Calculated reaction energies (gas phase, electronic energies; relative to separate molecules; products apart, ions in contact; closed-shell steps only)

{"reactant": "CC#CN1ON1N=O.CC(C)N=C=N", "reactions_kj_mol": [{"product": "C/C=C(/C(=N)N=C(C)C)N1ON1N=O", "reaction_energy": -200, "error": 4, "type": "addition"}]}
{"reactant": "C=CC/C(COCC)=C(\\C)N", "reactions_kj_mol": [{"product": "C=CCC(=C)C(C)=N.CCO", "reaction_energy": 50, "error": 3, "type": "loss of ethanol"}, {"product": "CCOC[C@@]1(C(C)=N)C[C@@H]1C", "reaction_energy": 11, "error": 3}, {"product": "C=C.C=CC/C(CO)=C(\\C)N", "reaction_energy": 78, "error": 3, "type": "loss of ethylene"}, {"product": "C#C.C=C(COCC)C(C)N", "reaction_energy": 191, "error": 3, "type": "loss of acetylene"}, {"product": "C.C=CCC(=C=N)COCC", "reaction_energy": 115, "error": 3, "type": "loss of methane"}]}
{"reactant": "C/C=C(\\C)N=N.CC1(Cl)C=NC1", "reactions_kj_mol": [{"product": "CC1=NNN2C[C@@](C)(Cl)[C@H]2[C@H]1C", "reaction_energy": -74, "error": 4, "type": "[4+2] cycloaddition"}, {"product": "C=C[C@@](C)(N=N)[C@H]1NC[C@@]1(C)Cl", "reaction_energy": -53, "error": 4, "type": "addition"}, {"product": "CC/C(C)=N\\NCC1(Cl)C=NC1", "reaction_energy": -93, "error": 4, "type": "addition"}]}
{"reactant": "C=C[C@@H]1O[C@H]1OCl", "reactions_kj_mol": [{"product": "C=C/C=[O+]/C=O.[Cl-]", "reaction_energy": 14, "error": 9, "type": "loss of chloride"}, {"product": "C/C=C\\C(=O)OCl", "reaction_energy": -165, "error": 2}]}
{"reactant": "C=CP(C)C(C)(C)N(C)N", "reactions_kj_mol": [{"product": "CN1NCCP(C)C1(C)C", "reaction_energy": -77, "error": 3}, {"product": "C=CP(C)N.CN=C(C)C", "reaction_energy": -84, "error": 3}, {"product": "CN(N)C1(C)CCCP1C", "reaction_energy": -79, "error": 3}]}
{"reactant": "C=C=CPC.C=CC/C=C\\F", "reactions_kj_mol": [{"product": "C=CC(C/C=C/C=C\\F)PC", "reaction_energy": -160, "error": 3, "type": "addition"}, {"product": "C=C/C=C/[C@@H](F)[C@H](C=C)PC", "reaction_energy": -159, "error": 3, "type": "addition"}, {"product": "C#CC(CCC/C=C\\F)PC", "reaction_energy": -93, "error": 3, "type": "addition"}, {"product": "C#C[C@@H](PC)[C@@H](CF)CC=C", "reaction_energy": -91, "error": 3, "type": "addition"}]}